Computed reactions, easiest found (gas phase, no zero-point energy; products apart; ±2 kJ/mol)

{"reactant": "C=C(N)C(N)(F)CO", "reactions_kj_mol": [{"product": "C=C(N)C(=N)CO.F", "barrier": 184, "reaction_energy": 57, "type": "loss of hydrogen fluoride"}, {"product": "CC(=N)C(=N)CO.F", "barrier": 184, "reaction_energy": 46, "type": "loss of hydrogen fluoride"}, {"product": "C[C@]1(N)OC[C@]1(N)F", "barrier": 202, "reaction_energy": 17}, {"product": "CC(=N)C(N)(F)CO", "barrier": 303, "reaction_energy": -2, "type": "[1,3] hydrogen shift"}]}


{"reactant": "CCO/N=C(\\C)OCC", "reactions_kj_mol": [{"product": "C=C.CCONC(C)=O", "barrier": 207, "reaction_energy": 62, "type": "loss of ethylene"}, {"product": "CCON(CC)C(C)=O", "barrier": 245, "reaction_energy": -47, "type": "[1,3] shift of a group"}, {"product": "C=C.CCO/N=C(\\C)O", "barrier": 292, "reaction_energy": 76, "type": "loss of ethylene"}]}